Loss of water: 6 computed examples (gas phase, no zero-point energy; products apart; closed-shell steps only; ±3 kJ/mol)

reaction energy, barrier in kJ/mol
OC1(O)C=C[C@]2(O)ON[C@]12[SiH3] | O.O=C1C=C[C@]2(O)ON[C@]12[SiH3] | +26 | 186
CC(C)C(O)(O)/C=C(\N)O | CC(C)C(O)(O)C=C=N.O | +105 | 268
C=COC(O)NC | C=CO/C=N/C.O | +40 | 242
C[C@H](O)C(=O)[C@H](C)Cl | C=CC(=O)C(C)Cl.O | +60 | 305
CC[C@](N)(O)C[C@H](C)Br | CC/C(N)=C/C(C)Br.O | +45 | 222
CCCN[C@H](O)[C@@H](C)NO | CCC/N=C/C(C)NO.O | +47 | 242